Computed activation energies (gas phase, no zero-point energy; ±0.7 kcal/mol)

CO/C(Br)=C1/OCN(C)S1
  C=NCOC(=S)C(Br)OC   barrier 52.6 kcal/mol
  CN1CO/C(=C/OCBr)S1   barrier 73.7 kcal/mol